Isomers by computed energy, eV (gas phase, electronic energies; best shapes found)

| isomer | energy |
|---|---|
| C[C@@H]1C[C@@H]2S[C@]2(C)C1 | 0.00 |
| CC1CC=C(CS)C1 | 0.20 ± 0.02 |
| C=C1C[C@H](C)C[C@@H]1S | 0.27 ± 0.02 |
| C=C(C=S)CC(C)C | 0.70 ± 0.02 |
| C=CCC(S)C(=C)C | 1.02 ± 0.02 |
| C=CCC(C)CC=S | 1.03 ± 0.02 |

---

| isomer | energy |
|---|---|
| C[C@H](S)[C@H](F)C=S | 0.00 |
| C[C@H]1S[C@@H]1CSF | 0.30 ± 0.02 |
| C[C@H]1S[C@H]1CSF | 0.37 ± 0.02 |
| CC(S)/C=C/SF | 0.52 ± 0.02 |
| C[C@H]1[C@H](S)[C@H]1SF | 0.79 ± 0.02 |
| CC([S-])C/C=[S+]\F | 2.31 ± 0.09 |